Easiest reactions found, calculated (gas phase, no zero-point energy; products apart; closed-shell steps only; from a machine-learned potential, ±1 kcal/mol)

**CC(=O)Cc1ncccc1NC(C)=O**
1. C.CC(=O)Cc1ncccc1N=C=O; activation energy 86.3 kcal/mol, ΔE 19.6 kcal/mol  (loss of methane)
2. C=C(C)O.Cc1nc2cccnc2o1; activation energy 87.9 kcal/mol, ΔE 29.6 kcal/mol